Calculated reactions (gas phase, no zero-point energy; relative to separate molecules; from a machine-learned potential, ±0.8 kcal/mol)

reactant: C1=[C:3]=C[CH2:4]NS1.CC(P)O[CH:1]=[O:2]
product: C[C@@H](P)O[C@H:1]([OH:2])[C:3]1=CSN[CH:4]=C1
bonds: broken C4–H5; formed C1–C3, O2–H5
barrier: 44.7 kcal/mol
reaction energy: -34.5 kcal/mol